Calculated reaction energies (gas phase, electronic energies; products apart; from a machine-learned potential, ±0.5 kcal/mol)

Reactions of OC1SNC=C1Cl

| product | reaction energy (kcal/mol) | kind |
|---|---|---|
| O/C=C(Cl)/C=[NH+]\[S-] | 10.4 | ring opening |
| O/C=C(Cl)\C=[NH+]/[S-] | 7.8 | ring opening |
| N=C/C(Cl)=C\SO | 6.3 |  |
| N=C/C(Cl)=C(/O)S | -5.9 |  |
| Clc1cnsc1.O | -16.6 | loss of water |
| OC1=CSNC1Cl | -1.0 |  |
| Oc1sncc1Cl.[H][H] | 6.4 | loss of hydrogen |